Computed activation energies (gas phase, no zero-point energy; relative to separate molecules; closed-shell steps only; ±0.7 kcal/mol)

Reactions of OC1CC1=S.OC1N=CSN1

| product | barrier (kcal/mol) |
|---|---|
| OC1=C(SN2CSNC2O)C1 | 45.7 |

Reactions of SC#CC#CC12[BH2-][NH+]1C2

| product | barrier (kcal/mol) |
|---|---|
| C=[N+]1[BH2-]C1C#CC#CS | 73.3 |

Reactions of CN/C(S)=C(\C)Br

| product | barrier (kcal/mol) |
|---|---|
| C[NH2+]/C([S-])=C(\C)Br | 28.5 |
| CNC(=S)C(C)Br | 41.5 |
| C/N=C(\S)C(C)Br | 53.7 |
| CN=C=C(C)Br.S | 59.4 |
| Br.C=C=C(S)NC | 69.2 |

Reactions of C=C(C)CS.ClC=C1N2OOON12

| product | barrier (kcal/mol) |
|---|---|
| C=C(CS)CC(Cl)C1N2OOON12 | 32.6 |

Reactions of CCOC(=O)C(C)/C(C)=N/C

| product | barrier (kcal/mol) |
|---|---|
| CCOC(=O)/C(C)=C(/C)NC | 53.2 |
| C/N=C(\C)C(C)C(=O)O.C=C | 53.9 |
| CCO/C(O)=C(C)\C(C)=N\C | 72.2 |
| C/N=C(\C)C(C)=C=O.CCO | 82.1 |
| C/N=C(\C)C(C)[C]O.CC=O | 106.8 |

Reactions of CCNCC(=C=CO)CO

| product | barrier (kcal/mol) |
|---|---|
| C=O.CCNCC#CCO | 50.6 |
| CCNCC1=C(CO)OC1 | 85.1 |
| C=O.CCNCC=C=CO | 93.9 |